Computed barriers for different R in [R]c1cccc(P(C)(C)=O)c1 ([1,3] hydrogen shift) (electronic energies, gas phase; closed-shell steps only; lowest routes found; ±3 kJ/mol)

R = carbamoyl: CP(C)(=O)c1cccc(C(N)=O)c1 → C=P(C)(O)c1cccc(C(N)=O)c1

| R | barrier (kJ/mol) | reaction energy (kJ/mol) |
|---|---|---|
| bromo | 243 | 151 |
| methyl | 241 | 152 |
| carbamoyl | 246 | 152 |
| amino | 242 | 153 |
| aminomethyl | 243 | 153 |
| trifluoromethoxy | 245 | 153 |